Computed reactant, transition state and product (gas phase, electronic energies; machine-learned potential, ±3 kJ/mol)

CCN/C(CC)=C(/C)C=S → CC/N=C(CC)/C(C)=C\S ([1,5] hydrogen shift)

Reactant (Å):
C 3.11 -1.03 -0.79
C 1.74 -1.20 -0.15
N 0.97 0.02 -0.33
C -0.34 0.17 -0.19
C -1.16 -1.02 0.21
C -1.20 -1.18 1.73
C -0.95 1.43 -0.35
C -2.45 1.53 -0.21
C -0.25 2.61 -0.63
S 1.38 2.90 -0.87
H 3.64 -0.19 -0.35
H 3.70 -1.93 -0.66
H 3.00 -0.84 -1.86
H 1.85 -1.42 0.91
H 1.22 -2.04 -0.61
H 1.49 0.88 -0.55
H -0.74 -1.92 -0.24
H -2.17 -0.91 -0.18
H -1.62 -0.28 2.19
H -0.20 -1.33 2.14
H -1.82 -2.03 2.01
H -2.76 2.58 -0.28
H -2.82 1.15 0.75
H -2.98 0.99 -1.00
H -0.89 3.49 -0.70

Transition state (Å), 42 kJ/mol above it:
C 3.10 -1.04 -0.81
C 1.73 -1.19 -0.17
N 0.98 0.05 -0.34
C -0.30 0.13 -0.18
C -1.14 -1.05 0.22
C -1.19 -1.20 1.74
C -0.96 1.43 -0.34
C -2.47 1.50 -0.20
C -0.29 2.59 -0.60
S 1.40 2.82 -0.84
H 3.64 -0.21 -0.36
H 3.68 -1.95 -0.67
H 3.00 -0.85 -1.87
H 1.84 -1.40 0.90
H 1.20 -2.03 -0.61
H 1.55 1.38 -0.63
H -0.73 -1.96 -0.22
H -2.15 -0.94 -0.18
H -1.60 -0.30 2.20
H -0.20 -1.35 2.15
H -1.81 -2.05 2.02
H -2.80 2.53 -0.27
H -2.82 1.10 0.75
H -2.97 0.94 -0.99
H -0.88 3.49 -0.69

Product (Å), at 38 kJ/mol:
C 3.08 -1.17 -0.79
C 1.62 -1.32 -0.42
N 0.94 -0.04 -0.57
C -0.30 0.09 -0.23
C -1.11 -1.04 0.37
C -1.10 -0.95 1.90
C -0.97 1.40 -0.36
C -2.47 1.45 -0.20
C -0.33 2.57 -0.61
S 1.34 2.92 -0.89
H 3.57 -0.45 -0.13
H 3.60 -2.12 -0.71
H 3.17 -0.81 -1.81
H 1.53 -1.69 0.61
H 1.15 -2.07 -1.07
H 1.69 1.61 -0.89
H -0.70 -2.00 0.06
H -2.13 -1.00 0.01
H -1.47 0.01 2.24
H -0.09 -1.08 2.29
H -1.73 -1.73 2.33
H -2.81 2.48 -0.28
H -2.80 1.06 0.77
H -2.97 0.87 -0.97
H -0.94 3.47 -0.64

Changing bonds at start, saddle and product (Å; atoms numbered as listed): N3-H16 1.03, 1.48, 1.84; S10-H16 2.05, 1.46, 1.36